Calculated relative energies of isomers, kcal/mol (gas phase, no zero-point energy; best shapes found; ±0.4 kcal/mol)

isomer,energy
C/C=C/C(=O)/C=C/CO,0.0
O=C(/C=C/CO)C1CC1,6.3
O/C(=C\C1CO1)C1CC1,27.0
OC/C=C/[C@@]1(O)[C@H]2C[C@H]21,41.4

isomer,energy
C/C=N\NCC(C)=N,0.0
C=C(N)CN/N=C/C,3.5
C=CN1NCC1(C)N,17.6